Isomers by computed energy, kcal/mol (gas phase, no zero-point energy; best shapes found; machine-learned potential, ±0.6 kcal/mol)

C=C=NC/C(O)=C\C(C)=N  0.0
C=C=NC/C(O)=C\C(=C)N  3.8
C#CN1CC(O)=CC1(C)N  5.2
C#CNC/C(O)=C\C(C)=N  13.2
C#CN1CC1(O)/C=C(\C)N  31.6

---

CC1CN=CNC1(C)C  0.0
C=C(C)C(C)C/N=C/N  16.5
C=C(C)C(C)C/N=C\N  18.6
CC1CN(C=N)C1(C)C  19.7

---

O=C(CB(O)O)NCS  0.0
OB(O)C/C(O)=N\CS  13.6
OB(O)/C=C(\O)NCS  15.4
O=C(CB(O)O)[NH2+]C[S-]  48.9

---

C/C(O)=C\[Si](C)(C)O  0.0
C[Si@@H]1C[C@](C)(O)CO1  12.6
CC(=O)CO[SiH](C)C  14.6
C/C(O)=C\O[SiH](C)C  24.8